Loss of ethane, calculated barrier and reaction energy (gas phase, no zero-point energy; products apart; closed-shell steps only; from a machine-learned potential)

(barrier, reaction energy; kcal/mol)
- CCN(C#[NH+])[BH-](C)C → CB(C)N=C=N.CC: 63.1 ± 0.6, -29.3 ± 0.6
- CC[Si](CC)(OC[SiH3])C(N)=O → CC.CC[Si]1(OC[SiH3])OC1=N: 72.0 ± 0.8, 31.6 ± 0.8
- CCC(P)(P)C=O → CC.O=CC(=P)P: 86.9 ± 0.5, 18.3 ± 0.5
- CCOCN=C=O → CC.O=C=NC=O: 91.0 ± 2.1, -1.5 ± 0.5
- CCC(N)(O)/C=C1/C=C(C)S1 → CC.CC1=C/C(=C/C(=N)O)S1: 95.9 ± 0.8, 7.8 ± 0.8
- CBC1(CC)CN1 → CBC1=NC1.CC: 101.9 ± 0.5, 30.8 ± 0.5